Computed activation energies (gas phase, electronic energies; from a machine-learned potential)

# O=CCC(O)c1ccc(F)cc1

| product | barrier (kcal/mol) |
|---|---|
| C=CO.O=Cc1ccc(F)cc1 | 37 ± 1 |
| O[C@H]1C[C@H]2O[C@H]3C=C1[C@@H]2C=C3F | 65 ± 1 |
| C=C(O)c1ccc(F)cc1.C=O | 66 ± 1 |
| C=COC(O)c1ccc(F)cc1 | 76 ± 2 |
| O=C1C[C@H](O)C2=CCC(F)=C[C@@H]12 | 83 ± 1 |
| Fc1ccccc1.O=CCC=O | 90 ± 1 |
| O[C@H]1C=CO[C@H]2CC(F)=CC=C12 | 102 ± 1 |

# O=CCC(O)B(O)O

| product | barrier (kcal/mol) |
|---|---|
| C=CO.O=CB(O)O | 43 ± 1 |
| OB1O[C@H](O)C[C@H]1O | 54 ± 1 |
| OB(O)[C@H]1C[C@@H](O)O1 | 58 ± 1 |
| O.O=C/C=C/B(O)O | 63 ± 1 |
| O/C=C/C(O)B(O)O | 74 ± 1 |
| O=C=CC(O)B(O)O.[H][H] | 91 ± 1 |
| CC=O.O=CB(O)O | 92 ± 1 |

# N#CCC(O)CC=O

| product | barrier (kcal/mol) |
|---|---|
| C=CO.N#CCC=O | 42 ± 1 |
| N#CC[C@H]1C[C@H](O)O1 | 55 ± 1 |
| C=C=N.O=CCC=O | 57 ± 1 |
| N#CCC(O)/C=C\O | 58 ± 1 |
| O[C@H]1C=C=N[C@H](O)C1 | 63 ± 1 |
| N#CCC(O)/C=C/O | 72 ± 1 |
| CC=O.N#CCC=O | 94 ± 1 |